Computed reactant, transition state and product (electronic energies, gas phase; ±3 kJ/mol)

CCO/C(=C/CS)C(C)C → C=C.CC(C)C(=O)CCS (loss of ethylene)

Reactant (Å):
C -0.87 -2.74 -0.64
C -1.32 -1.54 -1.43
O -1.73 -0.46 -0.59
C -0.69 0.18 0.06
C -0.65 0.08 1.39
C 0.32 0.74 2.30
S 1.38 -0.47 3.17
C 0.21 1.00 -0.85
C 0.02 2.50 -0.64
C 1.69 0.60 -0.77
H -1.67 -3.09 0.01
H -0.59 -3.55 -1.32
H -0.00 -2.50 -0.02
H -2.20 -1.77 -2.03
H -0.54 -1.21 -2.12
H -1.38 -0.56 1.85
H -0.19 1.26 3.11
H 0.95 1.47 1.80
H 1.86 -1.05 2.06
H -0.13 0.79 -1.86
H 0.38 2.83 0.34
H 0.57 3.06 -1.39
H -1.03 2.77 -0.71
H 2.11 0.79 0.21
H 2.27 1.16 -1.50
H 1.81 -0.46 -0.99

Transition state (Å), 190 kJ/mol above it:
C -0.66 -2.50 -0.15
C -1.47 -2.08 -1.21
O -1.86 -0.08 -0.88
C -0.88 0.40 -0.22
C -0.71 -0.04 1.10
C 0.34 0.41 2.07
S 1.36 -0.94 2.76
C 0.16 1.19 -1.01
C 0.22 2.66 -0.59
C 1.54 0.53 -1.00
H -1.12 -3.12 0.62
H 0.37 -2.76 -0.38
H -0.47 -1.40 0.52
H -2.54 -2.23 -1.18
H -1.05 -1.85 -2.17
H -1.62 -0.42 1.55
H -0.12 0.86 2.94
H 1.00 1.16 1.64
H 1.90 -1.32 1.59
H -0.22 1.15 -2.03
H 0.57 2.78 0.43
H 0.90 3.20 -1.25
H -0.77 3.12 -0.66
H 2.03 0.60 -0.03
H 2.19 1.03 -1.73
H 1.48 -0.52 -1.28

Product (Å), at 5 kJ/mol:
C -0.54 -3.01 -1.28
C -1.24 -2.16 -2.02
O -2.09 0.54 -0.00
C -0.88 0.41 0.10
C -0.31 -0.39 1.25
C 0.18 0.53 2.36
S 0.74 -0.37 3.84
C 0.04 1.11 -0.89
C 0.06 2.60 -0.56
C 1.45 0.53 -0.98
H -0.89 -3.31 -0.30
H 0.38 -3.44 -1.63
H 0.52 -1.02 0.91
H -2.17 -1.72 -1.67
H -0.90 -1.86 -3.00
H -1.10 -1.04 1.64
H -0.63 1.16 2.71
H 0.99 1.18 2.02
H 1.75 -1.01 3.25
H -0.46 0.99 -1.86
H 0.56 2.79 0.39
H 0.62 3.14 -1.33
H -0.95 3.00 -0.51
H 1.99 0.65 -0.04
H 2.01 1.05 -1.75
H 1.43 -0.53 -1.23

Changing bonds at start, saddle and product (Å; atoms numbered as listed): C1–H13 1.09, 1.31, 3.14; C2–O3 1.43, 2.06, 3.48; C5–H13 3.02, 1.49, 1.09


CO[SiH2]/C=C/CCS → C=CC[SiH2]OC.C=S

Reactant (Å):
C -2.22 -1.26 -2.48
O -1.96 -2.12 -1.39
Si -0.58 -1.98 -0.51
C -0.46 -0.35 0.35
C 0.55 0.51 0.11
C 0.75 1.82 0.79
C 2.02 1.83 1.64
S 1.92 0.77 3.11
H -3.21 -1.50 -2.87
H -1.49 -1.40 -3.28
H -2.21 -0.21 -2.17
H 0.61 -2.07 -1.39
H -0.61 -3.10 0.44
H -1.20 -0.05 1.09
H 1.31 0.23 -0.62
H -0.11 2.06 1.42
H 0.85 2.61 0.04
H 2.21 2.83 2.04
H 2.89 1.54 1.05
H 1.62 -0.36 2.47

Transition state (Å), 179 kJ/mol above it:
C -2.00 -1.30 -2.16
O -1.78 -2.12 -1.03
Si -0.39 -2.03 -0.16
C -0.16 -0.35 0.61
C 0.44 0.69 -0.17
C 0.53 1.97 0.35
C 2.00 1.72 1.67
S 1.80 0.42 2.73
H -2.99 -1.52 -2.55
H -1.26 -1.49 -2.94
H -1.96 -0.24 -1.89
H 0.78 -2.27 -1.04
H -0.50 -3.07 0.87
H -1.01 -0.01 1.20
H 1.11 0.42 -0.98
H -0.22 2.29 1.05
H 0.98 2.76 -0.25
H 1.80 2.71 2.06
H 2.83 1.69 0.97
H 0.67 -0.47 1.46

Product (Å), at 110 kJ/mol:
C -1.99 -0.84 -2.24
O -1.95 -1.61 -1.05
Si -0.56 -2.04 -0.30
C 0.18 -0.65 0.71
C 0.62 0.50 -0.13
C 0.04 1.70 -0.15
C 2.34 1.82 2.36
S 2.28 0.65 3.46
H -2.93 -1.05 -2.75
H -1.17 -1.09 -2.91
H -1.95 0.23 -2.00
H 0.43 -2.46 -1.31
H -0.91 -3.17 0.59
H -0.55 -0.33 1.45
H 1.46 0.32 -0.80
H -0.80 1.93 0.50
H 0.39 2.49 -0.80
H 1.72 2.71 2.44
H 2.99 1.77 1.50
H 1.03 -1.07 1.25

Changing bonds at start, saddle and product (Å; atoms numbered as listed): C6–C7 1.53, 1.99, 3.40; S8–H20 1.34, 1.92, 3.07; C4–H20 2.97, 1.19, 1.10


O=C1N[C@H](c2cccs2)[C@H]1C1CC1 → OC1=N[C@H](c2cccs2)[C@H]1C1CC1 ([1,3] hydrogen shift)

Reactant (Å):
O -2.03 -1.59 -2.22
C -1.48 -0.77 -1.53
N -1.36 0.60 -1.64
C -0.72 0.78 -0.33
C -0.70 -0.78 -0.20
C 0.59 1.48 -0.36
C 1.37 1.77 -1.45
C 2.60 2.39 -1.08
C 2.73 2.56 0.27
S 1.35 1.96 1.10
C -1.39 -1.39 0.97
C -0.58 -1.69 2.21
C -1.08 -2.81 1.33
H -1.82 1.25 -2.24
H -1.39 1.23 0.41
H 0.31 -1.17 -0.33
H 1.08 1.55 -2.46
H 3.35 2.71 -1.79
H 3.54 3.00 0.81
H -2.41 -1.07 1.13
H -1.06 -1.55 3.17
H 0.47 -1.46 2.18
H -1.88 -3.43 1.70
H -0.35 -3.33 0.72

Transition state (Å), 263 kJ/mol above it:
O -2.17 -1.17 -2.37
C -1.43 -0.63 -1.50
N -1.33 0.66 -1.64
C -0.68 0.82 -0.29
C -0.68 -0.75 -0.18
C 0.63 1.51 -0.32
C 1.41 1.81 -1.40
C 2.64 2.42 -1.05
C 2.78 2.57 0.30
S 1.41 1.97 1.15
C -1.39 -1.38 0.98
C -0.59 -1.69 2.21
C -1.08 -2.80 1.33
H -2.18 0.23 -2.58
H -1.36 1.27 0.44
H 0.32 -1.16 -0.30
H 1.09 1.61 -2.41
H 3.39 2.73 -1.76
H 3.61 2.99 0.85
H -2.41 -1.05 1.12
H -1.07 -1.56 3.17
H 0.46 -1.46 2.19
H -1.89 -3.42 1.69
H -0.36 -3.32 0.72

Product (Å), at 63 kJ/mol:
O -1.85 -1.37 -2.26
C -1.34 -0.46 -1.44
N -1.31 0.81 -1.57
C -0.64 0.91 -0.23
C -0.66 -0.65 -0.12
C 0.70 1.56 -0.28
C 1.42 1.92 -1.39
C 2.69 2.47 -1.07
C 2.91 2.52 0.28
S 1.58 1.90 1.16
C -1.44 -1.28 0.99
C -0.72 -1.69 2.24
C -1.25 -2.73 1.29
H -2.23 -0.90 -3.01
H -1.29 1.39 0.51
H 0.33 -1.09 -0.20
H 1.03 1.79 -2.39
H 3.40 2.81 -1.80
H 3.78 2.88 0.80
H -2.45 -0.89 1.12
H -1.23 -1.56 3.18
H 0.34 -1.53 2.27
H -2.11 -3.30 1.60
H -0.53 -3.27 0.69

Bond lengths, start to saddle to product (Å; atoms in order): N3–H14 1.01, 1.34, 2.42; O1–H14 2.85, 1.41, 0.97